Substituent effects on [R]N1C=CNC=C1, computed (gas phase, no zero-point energy; closed-shell steps only; lowest routes found; ±0.6 kcal/mol)

R = difluoromethyl: FC(F)N1C=CNC=C1 → FC(F)N1[C@H]2C=NC[C@H]21

barrier, reaction energy (kcal/mol)
methylthio: 72.4, +13.0
aminomethyl: 75.9, +10.0
amino: 69.8, +9.2
difluoromethyl: 75.0, +9.1
acetoxy: 70.0, +10.1
fluoromethyl: 74.9, +10.6
2-hydroxyethyl: 77.3, +8.2
methylsulfonyl: 75.0, +11.8